Calculated reaction path (gas phase, no zero-point energy; machine-learned potential, ±0.8 kcal/mol)

C=C=CC[C@]1(Cl)CO[C@@H](C)O1 → C=C=C/C=C1/COC(C)O1.Cl (loss of hydrogen chloride)

Start (Å)
C -3.6 -1.4 2.2
C -2.4 -1.3 1.8
C -1.1 -1.2 1.4
C -0.8 -1.1 -0.1
C 0.0 0.1 -0.4
Cl -0.9 1.6 0.0
C 0.5 0.2 -1.9
O 1.9 -0.0 -1.8
C 2.3 0.4 -0.5
C 2.6 1.9 -0.5
O 1.2 0.1 0.3
H -4.1 -2.3 2.3
H -4.1 -0.5 2.5
H -0.3 -1.3 2.0
H -0.3 -1.9 -0.5
H -1.7 -1.0 -0.7
H 0.3 1.2 -2.3
H 0.0 -0.5 -2.5
H 3.2 -0.2 -0.2
H 2.9 2.2 0.5
H 1.8 2.5 -0.8
H 3.5 2.1 -1.1

Saddle point (Å), 34.4 kcal/mol above the start
C -3.5 -1.5 2.4
C -2.3 -1.3 1.9
C -1.2 -1.1 1.4
C -1.0 -0.8 -0.1
C 0.3 -0.4 -0.5
Cl -1.0 2.3 -0.9
C 0.8 -0.2 -1.9
O 2.2 -0.1 -1.8
C 2.4 0.4 -0.5
C 2.4 1.9 -0.4
O 1.3 -0.1 0.3
H -3.9 -2.5 2.5
H -4.1 -0.7 2.8
H -0.3 -1.1 2.0
H -1.4 -1.5 -0.8
H -1.5 0.2 -0.4
H 0.3 0.7 -2.3
H 0.6 -1.1 -2.6
H 3.3 -0.1 -0.1
H 2.6 2.1 0.7
H 1.5 2.3 -0.7
H 3.3 2.3 -1.0

Product (Å), 9.2 kcal/mol from the start
C -3.5 -1.7 2.3
C -2.4 -1.4 1.8
C -1.2 -1.0 1.4
C -0.9 -0.9 -0.0
C 0.3 -0.5 -0.5
Cl -1.5 2.5 -0.5
C 0.8 -0.3 -1.9
O 2.2 -0.2 -1.8
C 2.5 0.3 -0.5
C 2.5 1.8 -0.4
O 1.4 -0.2 0.3
H -3.8 -2.8 2.4
H -4.3 -1.0 2.4
H -0.4 -0.8 2.1
H -1.6 -1.2 -0.8
H -1.2 1.3 -0.2
H 0.4 0.6 -2.3
H 0.6 -1.2 -2.5
H 3.4 -0.2 -0.1
H 2.7 2.1 0.6
H 1.5 2.2 -0.8
H 3.3 2.1 -1.1

Changing bonds at start, saddle and product (Å; atoms numbered as listed): C4–H16 1.09, 1.13, 2.25; C5–Cl6 1.82, 3.02, 3.56; Cl6–H16 2.86, 2.14, 1.29